Computed reactions and their energies (electronic energies, gas phase; products apart; closed-shell steps only; machine-learned potential, ±0.02 eV)

reactant: CO[N:1]1N(C2CC2)[O:2]1
product: CO/[N:1]=[N+](/C1CC1)[O-:2]
bonds: broken N1–O2
reaction energy: -1.67 eV

reactant: CO[N:1]1[O:2][N:3]1[CH:4]1[CH2:5][CH2:6]1
product: CO[N:1]=[O:2].[CH2:5]=[CH2:6].[N:3]#[CH:4]
bonds: broken N1–N3, O2–N3, C4–C5, C4–C6
reaction energy: -1.92 eV

reactant: COCC1NCC[CH2:1]C1=[O:2]
product: COCC1NCC[CH:1]=C1[OH:2]
bonds: broken C1–H3; formed O2–H3
reaction energy: 0.35 eV

reactant: CO[CH2:1][CH:2]1C(=O)CCC[NH:3]1
product: CO/[CH:1]=[CH:2]/C(=O)CCC[NH2:3]
bonds: broken C1–H4, C2–N3; formed N3–H4
reaction energy: 0.30 eV

reactant: C1CNC(CO[CH3:1])[C:2](=[O:3])C1
product: C1CN[C@H]2CO[CH2:1][C@@:2]2([OH:3])C1
bonds: broken C1–H4; formed C1–C2, O3–H4
reaction energy: -0.35 eV

reactant: COC[CH:1]1[NH:2]CCC[C:3]1=O
product: COC/[CH:1]=[N:2]/CCC[CH:3]=O
bonds: broken C1–C3, N2–H4; formed C3–H4
reaction energy: 0.79 eV

reactant: COCC1NC[CH2:1][CH2:2][C:3]1=O
product: COCC(NC[CH:1]=[CH2:2])[CH:3]=O
bonds: broken C1–H4, C2–C3; formed C3–H4
reaction energy: 1.20 eV

reactant: COC[CH:1]1[NH:2]CC[CH2:3][C:4]1=O
product: COC/[CH:1]=[N:2]/CC[CH3:3].[O+]#[C-:4]
bonds: broken C1–C4, N2–H5, C3–C4; formed C3–H5
reaction energy: 0.81 eV

reactant: CSC1C[S:1][C:2](=[NH:3])C1
product: CSC(C[SH:1])C[C:2]#[N:3]
bonds: broken S1–C2, N3–H4; formed S1–H4
reaction energy: 0.28 eV

reactant: C1SC(=[NH:2])[CH2:3]C1S[CH3:1]
product: C1SC([NH2:2])=[CH:3]C1S[CH3:1]
bonds: broken C1–H4, C3–H5; formed C1–H5, N2–H4
reaction energy: 0.24 eV

reactant: CSC1C[S:1][C:2](=N)[CH2:3]1
product: CSC(C[SH:1])[CH:3]=[C:2]=N
bonds: broken S1–C2, C3–H4; formed S1–H4
reaction energy: 1.37 eV

reactant: CSC1C[C:3](=N)[S:2][CH2:1]1
product: CSC(C[CH:3]=N)[CH:1]=[S:2]
bonds: broken C1–H4, S2–C3; formed C3–H4
reaction energy: 1.12 eV

reactant: CS[CH:1]1CC(=[NH:4])[S:3][CH2:2]1
product: CS[C:1](CC(=[S:3])[NH2:4])=[CH2:2]
bonds: broken C1–H5, C2–S3; formed N4–H5
reaction energy: 0.28 eV

reactant: CSC1CS[C:1](=[NH:2])[CH2:3]1
product: CSC(CS[C:1]#[N:2])[CH3:3]
bonds: broken C1–C3, N2–H4; formed C3–H4
reaction energy: 0.36 eV

reactant: OCCC1C[O:1][CH2:2][NH:3]1
product: OCCC(C[OH:1])[N:3]=[CH2:2]
bonds: broken O1–C2, N3–H4; formed O1–H4
reaction energy: 0.28 eV

reactant: C1NC([CH2:3][CH2:2][OH:1])CO1
product: C1NC([CH:3]=[CH2:2])CO1.[OH2:1]
bonds: broken O1–C2, C3–H4; formed O1–H4
reaction energy: 0.58 eV

reactant: OCCC1[CH2:1]OC[NH:2]1
product: OCCC1[CH-:1]OC[NH2+:2]1
bonds: broken C1–H3; formed N2–H3
reaction energy: 3.04 eV

reactant: OCC[CH:1]1COC[NH:2]1
product: OCC[C:1]1=[N:2]COC1.[H:3][H:4]
bonds: broken C1–H3, N2–H4; formed H3–H4
reaction energy: 1.04 eV

reactant: OC[CH2:1][CH:2]1COC[NH:3]1
product: C1OC[N:3]=[CH:2]1.OC[CH3:1]
bonds: broken C1–C2, N3–H4; formed C1–H4
reaction energy: 0.70 eV